Easiest reactions found, calculated (gas phase, no zero-point energy; reactants and products apart; closed-shell steps only)

product, barrier, reaction energy (kcal/mol)

From C#CCC1=CC(C(C)C)C1
C#CCC(=C)/C=C\C(C)C	39.7 ± 0.5	-6.4 ± 0.4  (ring opening)
C#CCC1C=CC1.C=CC	63.4 ± 0.4	27.8 ± 0.4  (loss of propene)
CC(C)[C@H]1CC2=CC=C[C@H]21	68.9 ± 0.4	-22.3 ± 0.4
CC(C)[C@H]1CC2=CC=C[C@@H]21	68.9 ± 0.4	-24.4 ± 0.4
C#C[C@H]1C(=C)C[C@H]1C(C)C	86.7 ± 0.4	-2.1 ± 0.4  ([1,3] shift of a group)
From C#CCC1C=C(C)C1
C=C=CC1(C)C=CC1	39.3 ± 0.3	2.2 ± 0.3  ([3,3] sigmatropic shift)
C[C@H]1C[C@@H]2C=C=C[C@H]12	72.9 ± 2.0	30.0 ± 2.0
C=C=C.CC1=CC=C1	77.6 ± 0.3	60.2 ± 0.3
CC1=C[C@H]2CC=C[C@@H]12	89.5 ± 2.1	-29.8 ± 0.3
From CSC1C=C(CF)C1
C=C(/C=C/SC)CF	30.9 ± 0.6	-10.3 ± 0.6  (ring opening)
C=C(/C=C\SC)CF	38.1 ± 0.6	-8.6 ± 0.6  (ring opening)
C=S.FCC1C=CC1	46.0 ± 0.6	28.2 ± 0.6
C=C1C=C(SC)C1.F	73.1 ± 0.6	5.7 ± 0.6  (loss of hydrogen fluoride)
From C[C@]1(Cl)NCC=C[C@H]1N
CC1=NCC=CC1N.Cl	15.7 ± 0.6	16.5 ± 0.6  (loss of hydrogen chloride)
C=C/C=C/N.CC(=N)Cl	60.9 ± 0.7	27.4 ± 0.6  (retro-[4+2] cycloaddition)
C=C(Cl)C(N)/C=C\CN	78.2 ± 0.6	27.5 ± 0.6
C[C@]1(Cl)NCC[C@H]2N[C@H]21	85.7 ± 0.6	16.4 ± 0.6
CC(Cl)NC/C=C\C=N	107.7 ± 0.6	17.8 ± 0.6
From C=C=C/C=C/C.COC(S)=C=S
C=C1C=C[C@H](C)[C@@](S)(OC)C1=S	22.0 ± 0.8	-67.6 ± 0.8  ([4+2] cycloaddition)
From CCCOOC#CBr
CCC=O.O=C=CBr	4.5 ± 0.6	-86.3 ± 0.6
From C#CCC(=C)C(=C)F
C=C(F)C1=CC=CC1	71.4 ± 0.6	-36.1 ± 0.6
C#CCC(=C)C#C.F	77.4 ± 0.6	29.0 ± 0.6  (loss of hydrogen fluoride)
C=C1C=C(F)C(=C)C1	80.8 ± 0.6	-35.0 ± 0.6
From CN(C)[S+]([BH2-][Si]1(C)CO1)C#N
CN(C)S[BH2-]C#[N+][Si]1(C)CO1	39.5 ± 0.8	-35.0 ± 0.8
From FC(F)(F)c1ccc(C2C=CC2)cc1
C=C/C=C/c1ccc(C(F)(F)F)cc1	28.9 ± 1.0	-14.3 ± 1.0  (ring opening)
C=C/C=C\c1ccc(C(F)(F)F)cc1	36.4 ± 1.0	-11.9 ± 1.0  (ring opening)
From CSC1C=C(c2cccs2)C1
C=C(/C=C/SC)c1cccs1	29.1 ± 0.8	-6.7 ± 0.8  (ring opening)
C1=CC(c2cccs2)C1.C=S	49.7 ± 0.8	33.9 ± 0.8
CSC1CC(=C2C=C=CS2)C1	146.9 ± 0.8	66.9 ± 2.1  ([1,5] hydrogen shift)
From N#CC1=CC(N)C1
C=C(C#N)/C=C/N	22.9 ± 0.5	-15.6 ± 0.5  (ring opening)
C=C(C#N)/C=C\N	39.0 ± 0.5	-15.3 ± 0.5  (ring opening)
N#CC1=CC([NH3+])[CH-]1	68.1 ± 0.5	64.0 ± 0.5  ([1,3] hydrogen shift)
N#C[C@H]1C[C@@H]2N[C@H]12	73.8 ± 0.5	12.4 ± 0.5
C/C(C#N)=C\C=N	87.3 ± 0.5	-14.5 ± 0.5
N=C=C1C=C(N)C1	95.4 ± 0.5	22.2 ± 0.6  ([1,5] hydrogen shift)
From C=NC1(S)CCC1
C=[NH+]C1([S-])CCC1	33.0 ± 0.5	23.9 ± 0.5  ([1,3] hydrogen shift)
SCN=C1CCC1	50.5 ± 0.5	-2.3 ± 0.5  ([1,3] shift of a group)
CN1SC12CCC2	62.8 ± 2.1	13.1 ± 0.5
C=NC(=S)CCC	63.5 ± 0.5	-12.7 ± 0.5